Calculated reactions (gas phase, electronic energies; relative to separate molecules; closed-shell steps only; from a machine-learned potential, ±0.02 eV)

reaction, barrier (eV)
CC1C=NPO1.NCC1CN1 >> CC1[CH-]N=[PH](C2[NH2+]C2CN)O1  2.67
CO/C=C(\C)CC(O)=C=O >> COCC1(C)C=C(O)C1=O  2.32
CO/C=C(\C)CC(O)=C=O >> CO/C=C(\C)C=C=C=O.O  3.25
C/C(S)=C(/O)OC#N >> CC(S)=C=O.N=C=O  1.32
C/C(S)=C(/O)OC#N >> CC(S)=C=O.N#CO  2.05
C/C(S)=C(/O)OC#N >> CC([S-])=C=[OH+].N=C=O  2.64